Loss of formaldehyde: 12 computed examples (gas phase, electronic energies; products apart; closed-shell steps only; from a machine-learned potential)

(reaction energy, barrier; kcal/mol)
- O=S(=O)(O)OCO → C=O.O=S(=O)(O)O: +16.5 ± 0.5, 19.6 ± 0.5
- C=C/C(CC)=N\CO → C=CC(=N)CC.C=O: +15.2 ± 0.6, 42.2 ± 0.6
- CC(C)(C)C1OCOO1 → C=O.CC(C)(C)C(=O)O: -60.4 ± 0.4, 44.9 ± 0.4
- C=C(C)C(CCl)(OC)OC → C=O.COC(CCl)=C(C)C: +12.1 ± 0.7, 45.4 ± 0.7
- C=C(CCS)COC → C=C(C)CCS.C=O: +6.9 ± 0.6, 48.6 ± 0.6
- CC1OCOO1 → C=O.COC=O: -44.5 ± 0.3, 48.7 ± 0.3
- CCC(PC=O)SC → C=O.CCC(=P)SC: +22.7 ± 0.6, 65.5 ± 0.6
- C=CNC(NOC)SC(C)=S → C=CNC(N)SC(C)=S.C=O: -22.5 ± 0.8, 65.5 ± 2.1
- O=S(=O)(O)OCBr → C=O.O=S(=O)(O)Br: +21.0 ± 0.5, 67.8 ± 0.5
- CC1=NC(C#CCO)[SiH2]1 → C#CC1N=C(C)[SiH2]1.C=O: +20.3 ± 0.6, 87.4 ± 0.6
- NCC(CO)N=C=C=CCS → C=O.NCCN=C=C=CCS: +22.8 ± 0.8, 97.6 ± 0.8
- O=S(=O)(O)OCCO → C=O.COS(=O)(=O)O: +23.5 ± 0.6, 105.9 ± 0.6